Computed reactant, transition state and product (electronic energies, gas phase; machine-learned potential, ±0.06 eV)

C[C@H]1[C@H](O)C[C@@H]1C#N → C/C=C/C#N.C=CO (retro-[2+2] cycloaddition)

Reactant (Å):
C 1.348 -1.205 0.849
C 0.177 -0.590 0.123
C -0.881 0.216 0.902
O -2.009 -0.432 1.418
C -1.015 1.163 -0.303
C 0.395 0.688 -0.734
C 0.660 0.509 -2.150
N 0.849 0.336 -3.279
H 1.868 -0.453 1.444
H 2.062 -1.638 0.150
H 1.009 -1.992 1.522
H -0.340 -1.329 -0.496
H -0.417 0.727 1.745
H -2.455 -0.884 0.697
H -1.766 0.795 -1.002
H -1.164 2.223 -0.125
H 1.172 1.314 -0.296

Transition state (Å), 2.76 eV above it:
C 1.105 -1.158 1.165
C 0.391 -0.560 -0.034
C -0.854 0.465 0.647
O -1.618 -0.326 1.511
C -1.596 1.142 -0.371
C 1.252 0.186 -0.907
C 0.871 0.458 -2.226
N 0.485 0.675 -3.306
H 1.714 -0.401 1.660
H 1.764 -1.963 0.846
H 0.392 -1.552 1.884
H -0.215 -1.289 -0.566
H -0.221 1.098 1.265
H -2.347 -0.700 1.010
H -1.102 1.692 -1.155
H -2.668 1.014 -0.431
H 2.143 0.668 -0.529

Product (Å), at +0.74 eV:
C 1.467 -1.435 1.208
C 1.065 -0.854 -0.103
C -1.650 0.937 0.541
O -1.813 -0.104 1.410
C -2.402 1.194 -0.523
C 1.791 0.041 -0.781
C 1.342 0.592 -2.020
N 0.987 1.058 -3.020
H 2.429 -1.046 1.536
H 1.532 -2.521 1.142
H 0.713 -1.203 1.960
H 0.113 -1.168 -0.517
H -0.802 1.544 0.819
H -2.607 -0.586 1.164
H -2.170 2.039 -1.149
H -3.246 0.572 -0.793
H 2.745 0.390 -0.411

Bond lengths, start to saddle to product (Å; atoms in order): C2-C3 1.54, 1.75, 3.32; C5-C6 1.55, 3.05, 4.36